Computed reactant, transition state and product (gas phase, electronic energies; ±3 kJ/mol)

C#CO/C(C)=C(/C)[SiH]1CC1 → C=C=C(C)[SiH]1CC1.C=C=O (loss of ketene)

Reactant (Å):
C -0.1 0.2 4.2
C 0.2 0.2 3.0
O 0.6 0.3 1.7
C 0.3 -0.8 0.9
C 0.7 -2.1 1.5
C -0.2 -0.4 -0.3
C -0.4 -1.5 -1.4
Si -0.5 1.3 -0.7
C -0.8 1.8 -2.4
C 0.6 2.2 -1.9
H -0.3 0.1 5.2
H 1.7 -2.1 1.8
H 0.1 -2.3 2.4
H 0.5 -2.9 0.8
H -0.2 -2.5 -1.1
H -1.4 -1.4 -1.8
H 0.3 -1.2 -2.3
H -1.2 2.1 0.4
H -0.8 1.0 -3.2
H -1.5 2.6 -2.7
H 0.7 3.3 -1.8
H 1.4 1.7 -2.3

Transition state (Å), 177 kJ/mol above it:
C 0.4 -0.3 3.9
C 0.2 0.5 3.0
O 0.0 0.8 1.8
C 0.0 -1.0 0.7
C 0.3 -2.0 1.7
C -0.3 -0.5 -0.5
C -0.3 -1.5 -1.6
Si -0.6 1.3 -0.8
C -0.6 1.8 -2.6
C 0.6 2.3 -1.7
H 0.5 -0.5 5.0
H 1.3 -2.4 1.6
H 0.3 -1.4 2.8
H -0.5 -2.7 1.8
H -0.0 -2.5 -1.3
H -1.2 -1.5 -2.1
H 0.5 -1.2 -2.4
H -1.6 1.9 0.1
H -0.3 1.0 -3.3
H -1.3 2.5 -2.9
H 0.7 3.3 -1.6
H 1.6 1.8 -1.9

Product (Å), at -37 kJ/mol:
C 0.5 0.5 3.8
C 1.2 0.9 2.8
O 1.7 1.3 1.8
C -0.2 -1.6 0.5
C -0.3 -2.2 1.6
C -0.1 -1.0 -0.7
C 0.5 -1.6 -1.9
Si -0.7 0.8 -0.7
C -1.4 1.4 -2.3
C 0.1 1.9 -2.0
H 0.9 0.8 4.8
H 0.5 -2.2 2.4
H -0.4 -0.0 3.7
H -1.1 -2.8 1.9
H 0.8 -2.6 -1.7
H -0.2 -1.5 -2.7
H 1.4 -1.0 -2.2
H -1.2 1.3 0.5
H -1.4 0.8 -3.2
H -2.1 2.2 -2.3
H 0.1 3.0 -1.7
H 0.9 1.6 -2.6

Changing bonds at start, saddle and product (Å; atoms numbered as listed): O3-C4 1.42, 2.12, 3.68; C5-H13 1.09, 1.29, 3.05; C1-H13 3.03, 1.51, 1.08


CC=C=C(OC)C(C)(N)N=O → C=O.CCC#CC(C)(N)N=O (loss of formaldehyde)

Reactant (Å):
C -1.9 -1.8 1.7
C -0.8 -0.8 1.8
C -0.1 -0.4 0.8
C 0.5 0.1 -0.3
O 1.6 -0.5 -0.9
C 2.0 -1.7 -0.3
C 0.1 1.3 -1.1
C -1.0 2.1 -0.4
N 1.2 2.2 -1.4
N -0.5 0.9 -2.4
O -0.8 -0.2 -2.5
H -2.1 -2.1 0.6
H -1.7 -2.7 2.2
H -2.8 -1.4 2.0
H -0.5 -0.5 2.8
H 2.9 -2.0 -0.9
H 1.2 -2.4 -0.4
H 2.3 -1.6 0.7
H -0.7 2.5 0.5
H -1.9 1.5 -0.2
H -1.3 2.9 -1.1
H 2.1 1.7 -1.6
H 1.4 2.8 -0.6

Transition state (Å), 216 kJ/mol above it:
C -1.1 -2.3 1.7
C -0.1 -1.2 1.7
C -0.4 -0.0 1.0
C -0.0 0.5 -0.1
O 1.3 -0.5 -0.8
C 1.6 -1.6 -0.2
C -0.1 1.6 -1.1
C -1.2 2.6 -0.7
N 1.1 2.2 -1.5
N -0.7 1.0 -2.4
O -1.3 -0.0 -2.3
H -1.5 -2.5 0.7
H -0.6 -3.3 2.0
H -1.9 -2.1 2.3
H 0.4 -1.1 2.6
H 2.6 -1.6 0.3
H 1.3 -2.6 -0.6
H 0.9 -1.6 0.9
H -0.8 3.1 0.2
H -2.1 2.1 -0.5
H -1.3 3.3 -1.5
H 1.9 1.5 -1.5
H 1.4 2.9 -0.8

Product (Å), at 37 kJ/mol:
C -1.1 -2.3 2.1
C 0.1 -1.3 2.0
C -0.1 -0.3 1.0
C -0.2 0.5 0.1
O 2.9 -0.3 -1.4
C 2.3 -1.4 -1.4
C -0.4 1.5 -1.0
C -1.4 2.6 -0.6
N 0.8 2.0 -1.5
N -1.1 0.8 -2.2
O -0.8 -0.4 -2.3
H -1.3 -2.8 1.2
H -1.0 -3.0 2.9
H -2.1 -1.7 2.3
H 0.2 -0.8 3.0
H 2.9 -2.3 -1.2
H 1.2 -1.5 -1.6
H 1.0 -1.9 1.9
H -1.0 3.1 0.3
H -2.3 2.2 -0.3
H -1.5 3.3 -1.4
H 1.5 1.3 -1.5
H 1.1 2.8 -1.0

Changing bonds at start, saddle and product (Å; atoms numbered as listed): C4-O5 1.37, 1.84, 3.53; C6-H18 1.09, 1.35, 3.57; C2-H18 3.32, 1.33, 1.09


C=C[CH+]CN → C=CCC=[NH2+] ([1,2] hydrogen shift)

Reactant (Å):
C 0.8 -1.9 1.2
C 0.6 -0.9 0.3
C -0.5 -0.0 0.5
C -0.9 1.1 -0.4
N -0.0 1.2 -1.5
H 0.2 -2.0 2.1
H 1.6 -2.7 1.0
H 1.1 -0.8 -0.7
H -1.0 -0.2 1.5
H -1.0 1.9 0.3
H -1.9 0.8 -0.6
H -0.6 1.5 -2.3
H 0.7 1.9 -1.4

Transition state (Å), 13 kJ/mol above it:
C 0.3 -2.3 0.8
C -0.2 -1.1 0.4
C 0.6 -0.1 -0.2
C 0.3 1.2 -0.6
N -1.0 1.7 -0.6
H 1.3 -2.5 0.7
H -0.4 -3.0 1.2
H -1.3 -0.8 0.6
H 1.7 -0.4 -0.3
H 0.9 1.4 0.4
H 1.0 1.6 -1.3
H -1.6 1.4 0.2
H -1.1 2.7 -0.8

Product (Å), at -150 kJ/mol:
C -0.3 -1.8 0.6
C -0.1 -0.6 1.0
C 0.9 0.3 0.4
C 0.4 1.2 -0.7
N -0.8 1.0 -1.1
H 0.3 -2.3 -0.1
H -1.0 -2.5 1.1
H -0.7 -0.2 1.8
H 1.8 -0.2 -0.0
H 1.4 1.0 1.2
H 1.0 2.0 -1.1
H -1.4 0.2 -0.8
H -1.2 1.6 -1.9

Changing bonds at start, saddle and product (Å; atoms numbered as listed): C4-H10 1.10, 1.18, 2.08; C3-H10 2.07, 1.69, 1.09